Isomers by computed energy, kcal/mol (gas phase, no zero-point energy; best shapes found; machine-learned potential, ±0.6 kcal/mol)

| isomer | energy |
|---|---|
| [O-]/C(Br)=C1/CCC=[NH+]1 | 0.0 |
| NC1CC=C1C(=O)Br | 6.4 |
| NC1(C(=O)Br)C=CC1 | 8.8 |
| O=C(Br)[C@@]12CC[C@@H]1N2 | 16.3 |
| CCC1N=C1C(=O)Br | 22.6 |
| O/C(Br)=C1/CC[C]N1 | 32.0 |

---

| isomer | energy |
|---|---|
| NC1(SO)C=CC(=S)OC1 | 0.0 |
| NC12COC(S)=CC1S2=O | 11.5 |
| NC(C=C=C=S)(CO)SO | 33.9 |
| NC1(SO)C=C=C(S)OC1 | 49.1 |

---

| isomer | energy |
|---|---|
| C=C(S)C(=O)OCCC | 0.0 |
| CCCOC(=O)C(C)=S | 0.7 |
| CCCOC1(C)SC1=O | 17.9 |
| C=C1SC1(O)OCCC | 33.4 |

---

| isomer | energy |
|---|---|
| C=C1CBC(C)N1C | 0.0 |
| C=C1C[BH2-]CC=[N+]1C | 17.2 |
| C=C1C=[BH-]C(C)[NH+]1C | 19.0 |
| C=C1C[BH-]2CC2[NH+]1C | 28.3 |
| C=BC(C)N(C)C=C | 36.3 |